Lowest calculated barriers found (gas phase, electronic energies; products apart; from a machine-learned potential, ±2 kJ/mol)

{"reactant": "CC(C)(C)CC(N)=O", "reactions_kj_mol": [{"product": "CC(C)(C)CC(=N)O", "barrier": 188, "reaction_energy": 46, "type": "[1,3] hydrogen shift"}, {"product": "C=C(C)C.C=C(N)O", "barrier": 282, "reaction_energy": 193}, {"product": "CC(C)(C)/C=C(/N)O", "barrier": 294, "reaction_energy": 110, "type": "[1,3] hydrogen shift"}, {"product": "CC(C)(C)C=C=O.N", "barrier": 315, "reaction_energy": 155, "type": "loss of ammonia"}, {"product": "CC1(C)CC(N)(O)C1", "barrier": 363, "reaction_energy": 117}, {"product": "CC(C)(C)C.N=C=O", "barrier": 365, "reaction_energy": 62, "type": "loss of isocyanic acid"}, {"product": "CC1(C)CC(=O)C1.N", "barrier": 385, "reaction_energy": 147, "type": "loss of ammonia"}]}

{"reactant": "NC(=O)CC(N)=O", "reactions_kj_mol": [{"product": "N=C(O)CC(N)=O", "barrier": 195, "reaction_energy": 58, "type": "[1,3] hydrogen shift"}, {"product": "C=C(N)O.N=C=O", "barrier": 204, "reaction_energy": 173, "type": "loss of isocyanic acid"}, {"product": "NC(=O)/C=C(\\N)O", "barrier": 239, "reaction_energy": 56, "type": "[1,3] hydrogen shift"}, {"product": "NC(=O)/C=C(/N)O", "barrier": 269, "reaction_energy": 33, "type": "[1,3] hydrogen shift"}, {"product": "C=C(N)OC(N)=O", "barrier": 289, "reaction_energy": 98, "type": "[1,3] shift of a group"}]}

{"reactant": "C[Si](C)(C)CC(N)=O", "reactions_kj_mol": [{"product": "C=C(N)O[Si](C)(C)C", "barrier": 134, "reaction_energy": 3, "type": "[1,3] shift of a group"}, {"product": "C[Si](C)(C)CC(=N)O", "barrier": 187, "reaction_energy": 48, "type": "[1,3] hydrogen shift"}, {"product": "C=C=O.C[Si](C)(C)N", "barrier": 201, "reaction_energy": 111, "type": "loss of ketene"}, {"product": "C[Si](C)(C)C=C=O.N", "barrier": 311, "reaction_energy": 126, "type": "loss of ammonia"}, {"product": "C[Si](C)(C)C.N=C=O", "barrier": 353, "reaction_energy": 70, "type": "loss of isocyanic acid"}]}

{"reactant": "NC(=O)CC(=O)O", "reactions_kj_mol": [{"product": "C=C(N)O.O=C=O", "barrier": 122, "reaction_energy": 78, "type": "loss of carbon dioxide"}, {"product": "N=C(O)CC(=O)O", "barrier": 196, "reaction_energy": 54, "type": "[1,3] hydrogen shift"}, {"product": "C=C(O)O.N=C=O", "barrier": 215, "reaction_energy": 176, "type": "loss of isocyanic acid"}, {"product": "N/C(O)=C\\C(=O)O", "barrier": 234, "reaction_energy": 43, "type": "[1,3] hydrogen shift"}, {"product": "O=C1CC(O)(O)N1", "barrier": 248, "reaction_energy": 124}, {"product": "NC(=O)C=C(O)O", "barrier": 295, "reaction_energy": 36, "type": "[1,3] hydrogen shift"}]}